Hydrogen shift, carried by another molecule, calculated (gas phase, no zero-point energy; reactants and products apart; ±0.8 kcal/mol)

(barrier, reaction energy; kcal/mol)
- C=NC1=C(O)C1.OCOC(O)=S → C=NC1=C(O)C1.O=C(S)OCO: 12.2, -4.9
- Clc1[nH+][c-]co1.N/N=C\COCl → Clc1ncco1.N/N=C\COCl: 25.6, -49.4
- COP(C)NO.Cc1[nH+][c-]co1 → COP(C)NO.Cc1ncco1: 27.6, -47.8
- C#COC#CO.CN1CCSC1 → C#COC=C=O.CN1CCSC1: -1.9, -34.4